[1,3] shift of a group, calculated (gas phase, no zero-point energy; closed-shell steps only; from a machine-learned potential)

barrier, reaction energy in kJ/mol
COC(=S)N1NCOC1=O | CSC(=O)N1NCOC1=O | 214 ± 3 | -66 ± 3
C/N=N/C#COCF | C/N=N/C(=C=O)CF | 200 ± 9 | -182 ± 2
ON1CC1=S | OSC1=NC1 | 218 ± 8 | -100 ± 1
CC(=C=O)CC(O)=C=NO | CC(=C=O)CC(O)(O)C#N | 113 ± 9 | -265 ± 3
CCC(N)C=C=O | CCC(=O)/C=C/N | 267 ± 2 | -61 ± 2
C#CN1SNCCC1=C | C#C/N=C1\CCNSC1 | 152 ± 9 | -68 ± 3